Calculated relative energies of isomers, kcal/mol (gas phase, electronic energies; best shapes found; machine-learned potential, ±0.7 kcal/mol)

| isomer | energy |
|---|---|
| C/C(=N\O)C1(F)NCN[SiH2]1 | 0 |
| C=NC(F)([SiH2]N)/C(C)=N/O | 2 |
| C=C1N(O)CNC1(F)[SiH2]N | 7 |
| C=NC(F)([SiH2]N)/C(C)=[NH+]/[O-] | 12 |